Calculated relative energies of isomers, eV (gas phase, electronic energies; best shapes found; machine-learned potential, ±0.02 eV)

isomer,energy
C=C/C=N\C(C)(C)N,0.00
CC1(C)[N-]C=CC[NH2+]1,0.90
C=C[C]NC(C)(C)N,1.16